Computed reactions, easiest found (electronic energies, gas phase; machine-learned potential, ±2 kJ/mol)

Reactant: CC(=O)N[C@H]1[C@H]2C[C@H]21
Product: C=C/C=C\NC(C)=O
Barrier: 177 kJ/mol
Reaction energy: -125 kJ/mol